Calculated relative energies of isomers, kcal/mol (gas phase, electronic energies; best shapes found; machine-learned potential, ±0.7 kcal/mol)

isomer,energy
C#C/C(C)=C\C(=C)NCC,0.0
C#C/C(C)=C/C(=C)NCC,2.6
C#CC(=C)/C=C(\C)NCC,3.1